Loss of hydrogen sulfide, calculated (gas phase, electronic energies; products apart; closed-shell steps only; ±3 kJ/mol)

(reaction energy; kJ/mol)
- C=C=C(OC(C)S)C(C)C → C=C=C(OC=C)C(C)C.S: 100
- CC(=O)[C@@](N)(S)[C@]1(C)CN1 → CC(=O)C(=N)C1(C)CN1.S: 58
- SC1=CC(S)NOC1 → S.S=C1C=CNOC1: 45
- C[C@@H]1CC[C@H]([C@@H](C)S)C(=S)C1 → C/C=C1\CCC(C)CC1=S.S: 69
- CC(CCS)NN → C=CC(C)NN.S: 84
- SC1=CC(S)NOC1 → S.SC1=CC=NOC1: 40